Calculated reaction energies (gas phase, electronic energies; reactants and products apart; closed-shell steps only; machine-learned potential)

From CO/C(CB(O)O)=N/C[SiH3]

| product | reaction energy (kcal/mol) |
|---|---|
| CO/C(CB([O-])O)=[NH+]/C[SiH3] | 30.7 ± 0.7 |
| CO[B-](O)(O)CC#[N+]C[SiH3] | 28.0 ± 0.7 |
| C=C(/N=C/[SiH3])OC.OBO | 45.6 ± 0.7 |
| C=N/C(=C\B(O)O)OC.[SiH4] | 30.9 ± 0.7 |
| CO.OB(O)C=C=NC[SiH3] | 33.3 ± 0.7 |
| CO/C(CB(O)O)=N\[SiH2]C | -21.8 ± 0.7 |

From COC(F)=S.NC1=CC1(O)O

| product | reaction energy (kcal/mol) |
|---|---|
| COC(F)(S)NC1=CC1(O)O | -7.8 ± 0.8 |
| CO[C@@](F)(S)O[C@]1(O)C=C1N | -9.3 ± 0.8 |

From CC1=CCOC(O)(Cl)C1(C)C

| product | reaction energy (kcal/mol) |
|---|---|
| CC1=CCOC(=O)C1(C)C.Cl | 2.6 ± 0.8 |
| C/C(=C/CO)C(C)(C)C(=O)Cl | 8.5 ± 0.8 |
| C=CC(C)(Cl)C(C)(C)C(=O)O | -6.0 ± 0.8 |
| C[C@@H]1[C@@H]2CO[C@@](Cl)(O2)C1(C)C | 5.3 ± 0.8 |
| C.CC1=C(C)C(O)(Cl)OC=C1 | 14.3 ± 0.8 |

From CS/N=C/N

| product | reaction energy (kcal/mol) |
|---|---|
| CSNC=N | 1.4 ± 0.4 |

From C/N=C(\CCCl)OC

| product | reaction energy (kcal/mol) |
|---|---|
| C=NC(Cl)(CC)OC | 6.2 ± 0.6 |
| C=NC(CCCl)OC | 11.8 ± 0.6 |
| CN/C(=C/CCl)OC | 10.7 ± 0.6 |
| C=NC(=C)OC.CCl | 31.6 ± 0.6 |

From CNC1(N(C)Br)N=CS1

| product | reaction energy (kcal/mol) |
|---|---|
| CN/C(=N\C=S)N(C)Br | -15.3 ± 0.7 |
| CN/C(=N/C=S)N(C)Br | -12.1 ± 0.7 |
| C#N.CNC(=S)N(C)Br | -11.4 ± 0.6 |

From CO/C(C[Si](C)(C)C)=N\CCC#N

| product | reaction energy (kcal/mol) |
|---|---|
| C.C[Si](C)(C)CC(=O)/N=C/CC#N | -0.8 ± 0.9 |
| C.C[Si](C)(C)CC(=O)/N=C\CC#N | 0.3 ± 0.9 |
| C.C=[Si](C)C/C(=N/CCC#N)OC | 53.6 ± 0.9 |

From CC(=O)C1=C2CB2CS1

| product | reaction energy (kcal/mol) |
|---|---|
| C=C1[B+]CS/C1=C(/C)[O-] | 5.4 ± 2.1 |
| CC(=O)C1=C=CBCS1 | -19.3 ± 0.6 |